Calculated reactions (electronic energies, gas phase; closed-shell steps only; from a machine-learned potential, ±1.8 kJ/mol)

{
  "reactant": "C=C(OCC)C(CC)OO",
  "reactions_kj_mol": [
    {
      "product": "C=C.CCC(OO)C(C)=O",
      "barrier": 210,
      "type": "loss of ethylene"
    },
    {
      "product": "C=C(/C=C/C)OCC.OO",
      "barrier": 281
    }
  ]
}